Calculated reaction energies (gas phase, electronic energies; relative to separate molecules; products apart, ions in contact; closed-shell steps only)

reaction, reaction energy (kJ/mol)
CN[C@](C)(Br)C[C@H](C)OC>>Br.C=C(CC(C)OC)NC,86 ± 3
C=C(C)/C(=C/O)OC(C)N>>C=C(C)C(=O)CO.C=CN,49 ± 3
C=C(C)/C(=C/O)OC(C)N>>C=C(C)/C(O)=C/O.CC=N,69 ± 3
C=C(C)/C(=C/O)OC(C)N>>C=C(C)C(=O)CO.CC=N,37 ± 3
C=C(C)/C(=C/O)OC(C)N>>C=C(C)/C([O-])=C/O.CC=[NH2+],210 ± 9
C=C(C)/C(=C/O)OC(C)N>>CC1(C)CC(N)O/C1=C\O,-46 ± 3
C=C(C)/C(=C/O)OC(C)N>>C=C(C)/C=C/O.CC(N)=O,-33 ± 3
OC1COCS1.[S-]c1c[nH+]oc1>>O[C@]1([C@@H]2NOC=C2S)COCS1,-121 ± 4
OC1COCS1.[S-]c1c[nH+]oc1>>O[C@H]1CO[C@H]2NO[C@@H](CS1)C2=S,-92 ± 4
CN/C(C)=C(/C)CC(C)N>>C=CC/C(C)=C(/C)NC.N,79 ± 3
CN/C(C)=C(/C)CC(C)N>>C[C@H](N)C[C@@]1(C)NC1(C)C,26 ± 3
CN/C(C)=C(/C)CC(C)N>>C.CN=C=C(C)CC(C)N,103 ± 3
CN[C@H](OC)[Si@H]1NO1>>CNC(N[SiH]=O)OC,-261 ± 2
C=C(Cl)C(=O)C#CC1NCO1>>C=C(Cl)C(=O)C#CC=N.C=O,5 ± 3
C=C(Cl)C(=O)C#CC1NCO1>>C=C(Cl)C(=O)C=C=CNC=O,-174 ± 3
C=C(Cl)C(=O)C#CC1NCO1>>C/C(Cl)=C(/[O-])C#CC1=[NH+]CO1,113 ± 9
C=C(Cl)C(=O)C#CC1NCO1>>C=C(Cl)C(=O)C1=C=CNCO1,-12 ± 3